[R]CC(=O)OC(C)=O (loss of acetic acid): computed barriers against R (gas phase, electronic energies; products apart; lowest routes found)

R = methylsulfinyl: CC(=O)OC(=O)CS(C)=O → CC(=O)O.CS(=O)C=C=O

R,barrier / kJ/mol,reaction energy / kJ/mol
trimethylsilyl,151 ± 3,78 ± 3
cyclopropyl,160 ± 2,106 ± 2
methoxymethyl,164 ± 2,108 ± 2
methoxycarbonyl,141 ± 2,76 ± 2
mercapto,162 ± 2,104 ± 2
dimethylphosphino,151 ± 3,87 ± 3
isopropenyl,152 ± 2,90 ± 2
carbamoyl,143 ± 3,93 ± 3
cyanomethyl,165 ± 3,117 ± 3
2-oxopropyl,176 ± 2,117 ± 2
methoxy,178 ± 2,148 ± 2
ethyl,166 ± 2,111 ± 2
bromo,164 ± 2,125 ± 2
propynyl,153 ± 2,99 ± 2
aminomethyl,169 ± 3,114 ± 3
tert-butyl,162 ± 2,108 ± 2
4-aminophenyl,160 ± 4,98 ± 4
silyl,143 ± 2,68 ± 2
methylsulfonyl,150 ± 3,98 ± 3
amino,173 ± 2,127 ± 2
acetoxy,182 ± 2,139 ± 2
2-hydroxyethyl,172 ± 2,110 ± 2
cyano,141 ± 3,97 ± 3
cyclobutyl,166 ± 2,107 ± 2
chloro,166 ± 2,129 ± 2
isopropyl,165 ± 2,110 ± 2
trifluoromethoxy,172 ± 4,156 ± 4
dihydroxyboryl,156 ± 3,64 ± 3
4-(trifluoromethyl)phenyl,146 ± 5,90 ± 5
propargyl,171 ± 2,115 ± 2
4-cyanophenyl,145 ± 4,91 ± 4
methylsulfinyl,154 ± 3,103 ± 3
formyl,128 ± 2,76 ± 2
trifluoromethyl,154 ± 3,104 ± 3
methyl,167 ± 1,112 ± 1
hydroxy,185 ± 1,160 ± 1
methylthio,158 ± 3,103 ± 3
hydroxymethyl,169 ± 2,114 ± 2
acetamido,173 ± 3,125 ± 3
2-furyl,164 ± 2,103 ± 2
difluoromethyl,164 ± 3,108 ± 3